Isomers, calculated energies in kJ/mol (gas phase, no zero-point energy; best shapes found; ±3 kJ/mol)

C=C1CC(=N)[C@@]2(C)C[C@@H]12  0
C=C(C)[C@@H]1C[C@]1(C)C#N  4
CC1=C=NCC(C)=CC1  108